Calculated relative energies of isomers, kcal/mol (gas phase, electronic energies; best shapes found; ±0.4 kcal/mol)

NC(=O)CCF  0.0
N=C(O)CCF  12.1
N/C(O)=C/CF  21.6
N/C(O)=C\CF  21.8
NC1(F)CCO1  24.6
N[C@@]1(O)C[C@H]1F  38.9

---

C[C@@]1(F)CCCC[C@]1(Br)CBr  0.0
C[C@@]1(F)CCCC[C@H]1C(Br)Br  7.1
CC1(F)CCCCC(Br)(Br)C1  8.5